Lowest calculated barriers found (gas phase, electronic energies; reactants and products apart; closed-shell steps only; machine-learned potential)

{"reactant": "CC(C)(C)C(C)(C#[O+])c1ccco1", "reactions_kcal_mol": [{"product": "CC1(C)C[C@@]2(C=CCO2)[C@@]1(C)C#[O+]", "reaction_energy": 10, "barrier": 79, "error": 1}]}

{"reactant": "CC[C@@H](C)[C@](O)(OC)ON", "reactions_kcal_mol": [{"product": "CCC(C)C(=O)OC.NO", "reaction_energy": -3, "barrier": 37, "error": 1}, {"product": "CCC(C)C(=O)ON.CO", "reaction_energy": -1, "barrier": 45, "error": 1, "type": "loss of methanol"}]}

{"reactant": "COC(O)CBr.[C-]1=C[SiH2]C=[NH+]1", "reactions_kcal_mol": [{"product": "C=[NH+]/[C-]=C\\[SiH2]OC(CBr)OC", "reaction_energy": -39, "barrier": 24, "error": 1}]}

{"reactant": "C=C=CCCOC", "reactions_kcal_mol": [{"product": "C#CC.C=COC", "reaction_energy": 19, "barrier": 56, "error": 1}, {"product": "C=C=CC=C.CO", "reaction_energy": 13, "barrier": 69, "error": 1, "type": "loss of methanol"}, {"product": "C=CC(=C)C.C=O", "reaction_energy": -7, "barrier": 83, "error": 1, "type": "loss of formaldehyde"}, {"product": "C#CCCOCC", "reaction_energy": -2, "barrier": 102, "error": 1}, {"product": "C#CCC(C)OC", "reaction_energy": -2, "barrier": 106, "error": 1}]}

{"reactant": "CB(CBr)NS", "reactions_kcal_mol": [{"product": "CCB(Br)NS", "reaction_energy": -18, "barrier": 56, "error": 1}, {"product": "BrCB1NS1.C", "reaction_energy": 32, "barrier": 62, "error": 1, "type": "loss of methane"}, {"product": "C[BH-](CBr)[NH+]=S", "reaction_energy": 53, "barrier": 77, "error": 2, "type": "[1,3] hydrogen shift"}]}

{"reactant": "CC1OCC(=O)C(=S)N1C", "reactions_kcal_mol": [{"product": "C=COCC(=O)/C(S)=N/C", "reaction_energy": 20, "barrier": 57, "error": 1}, {"product": "C=C(O)C(=S)N(C)C(C)=O", "reaction_energy": -6, "barrier": 73, "error": 2}, {"product": "C[C@@H]1[O+]=CC(=O)[C@H]([S-])N1C", "reaction_energy": 54, "barrier": 76, "error": 2, "type": "hydrogen shift"}, {"product": "C=[N+]1C([S-])=C(O)COC1C", "reaction_energy": 21, "barrier": 77, "error": 1, "type": "[1,5] hydrogen shift"}, {"product": "C=NC(C)OCC(O)=C=S", "reaction_energy": 42, "barrier": 81, "error": 1}]}

{"reactant": "CC(C)(N)C(O)(F)C(N)=C=S", "reactions_kcal_mol": [{"product": "CC(C)(N)C(=O)C(N)=C=S.F", "reaction_energy": 8, "barrier": 40, "error": 1, "type": "loss of hydrogen fluoride"}, {"product": "CC(C)(N)[C@@]1(F)O[C@]1(N)C=S", "reaction_energy": 6, "barrier": 42, "error": 2}, {"product": "CC(C)(N)/C(F)=C(/N)C(O)=S", "reaction_energy": -5, "barrier": 50, "error": 1, "type": "[1,3] shift of a group"}, {"product": "CC(C)(N)C1(F)OC(S)=C1N", "reaction_energy": 13, "barrier": 64, "error": 1}]}

{"reactant": "CN/C(C)=N/C(=O)Cl", "reactions_kcal_mol": [{"product": "C/N=C(\\C)NC(=O)Cl", "reaction_energy": 2, "barrier": 39, "error": 1, "type": "[1,3] hydrogen shift"}, {"product": "CC(=N)N(C)C(=O)Cl", "reaction_energy": 4, "barrier": 69, "error": 1, "type": "[1,3] shift of a group"}, {"product": "C.CN=C=NC(=O)Cl", "reaction_energy": 29, "barrier": 96, "error": 1, "type": "loss of methane"}]}

{"reactant": "C=C1C/C(=C/C)OC1=C", "reactions_kcal_mol": [{"product": "C=C=C1CC(=O)C(C)C1", "reaction_energy": -2, "barrier": 68, "error": 2, "type": "[3,3] sigmatropic shift"}, {"product": "C=C=C1CC(C)C(=C)O1", "reaction_energy": 17, "barrier": 88, "error": 2, "type": "[3,3] sigmatropic shift"}]}

{"reactant": "CCC1=C(C)SCCOC1Cl", "reactions_kcal_mol": [{"product": "C=CO[C@@H](Cl)[C@H](CC)C(C)=S", "reaction_energy": 9, "barrier": 55, "error": 1}, {"product": "C=CO[C@@H](Cl)[C@@H](CC)C(C)=S", "reaction_energy": 10, "barrier": 60, "error": 1}, {"product": "CC/C(=C/Cl)C(C)SCC=O", "reaction_energy": 1, "barrier": 62, "error": 1}, {"product": "CC[C@@]1(C(C)=S)CCO[C@H]1Cl", "reaction_energy": -6, "barrier": 74, "error": 2, "type": "[1,3] shift of a group"}, {"product": "C=COC(Cl)/C(CC)=C(/C)S", "reaction_energy": 16, "barrier": 80, "error": 2}, {"product": "C=C=C(CC)C(Cl)OCCS", "reaction_energy": 27, "barrier": 83, "error": 1}, {"product": "CCC1=C(C)S[C@@H](C)O[C@H]1Cl", "reaction_energy": -6, "barrier": 91, "error": 1}]}

{"reactant": "C[C@@H]1CN[C@H]1C(=O)Cl", "reactions_kcal_mol": [{"product": "C[C@@H]1CN[C@@H](Cl)C1=O", "reaction_energy": -16, "barrier": 71, "error": 1}, {"product": "CC1CN/C1=C(/O)Cl", "reaction_energy": 19, "barrier": 79, "error": 1, "type": "[1,3] hydrogen shift"}]}

{"reactant": "CC1CC=C1C(C)(C)N", "reactions_kcal_mol": [{"product": "C=C/C(=C/C)C(C)(C)N", "reaction_energy": -1, "barrier": 38, "error": 1, "type": "ring opening"}, {"product": "CC(C)(N)C1=CCCC1", "reaction_energy": -22, "barrier": 120, "error": 2}]}